Isomers, calculated energies in kcal/mol (gas phase, no zero-point energy; best shapes found; ±0.6 kcal/mol)

| isomer | energy |
|---|---|
| C[C@@H]1[C@@H]2S[C@@H]2O[C@H]1C | 0.0 |
| C[C@@H]1OCC(=S)[C@H]1C | 1.3 |
| CC1=C(S)COC1C | 3.1 |
| C=CC(C)C(=S)CO | 17.8 |
| C=CC(C)OCC=S | 28.7 |
| CC1=[O+]C[C@H]([S-])[C@H]1C | 41.0 |
| CC1=C([S-])C[OH+]C1C | 51.4 |